[R]C(Br)C[O-] ([1,3] hydrogen shift): computed barriers for 46 substituents R (electronic energies, gas phase; lowest routes found; from a machine-learned potential, ±0.5 kcal/mol)

R = bromo: [O-]CC(Br)Br → OC[C-](Br)Br

| R | barrier relative to R = H (kcal/mol) | reaction energy (kcal/mol) |
|---|---|---|
| cyano | -9 | -1 |
| trifluoromethyl | -9 | +2 |
| nitro | -8 | -15 |
| ethynyl | -7 | +1 |
| bromo | -7 | +6 |
| 4-cyanophenyl | -7 | -4 |
| 4-pyridyl | -7 | -2 |
| 4-(trifluoromethyl)phenyl | -6 | -1 |
| trifluoromethoxy | -6 | +6 |
| propynyl | -6 | +5 |
| methoxycarbonyl | -6 | -5 |
| chloro | -6 | +8 |
| methylsulfinyl | -6 | +2 |
| 4-chlorophenyl | -5 | +4 |
| phenyl | -5 | +5 |
| methylthio | -5 | +7 |
| 2-thienyl | -5 | +5 |
| 4-methylphenyl | -5 | +6 |
| methylsulfonyl | -4 | -1 |
| dimethylphosphino | -4 | +6 |
| 4-methoxyphenyl | -4 | +8 |
| 2-furyl | -4 | +6 |
| 4-aminophenyl | -4 | +9 |
| difluoromethyl | -4 | +10 |
| fluoro | -3 | +13 |
| chloromethyl | -3 | +14 |
| 2-oxopropyl | -2 | +15 |
| fluoromethyl | -2 | +13 |
| acetoxy | -2 | +14 |
| isopropenyl | -1 | +9 |
| vinyl | -1 | +7 |
| tert-butyl | -1 | +19 |
| methoxymethyl | 0 | +16 |
| cyclobutyl | 0 | +17 |
| isopropyl | 0 | +20 |
| H | 0 | +18 |
| benzyl | 0 | +18 |
| allyl | +1 | +18 |
| cyclopropyl | +1 | +15 |
| cyanomethyl | +1 | +17 |
| aminomethyl | +1 | +18 |
| methyl | +1 | +19 |
| ethyl | +1 | +19 |
| carboxymethyl | +3 | +19 |
| acetamido | +7 | +22 |
| 2-hydroxyethyl | +8 | +25 |
(R = H: 35 kcal/mol)